Calculated relative energies of isomers, kcal/mol (electronic energies, gas phase; best shapes found)

| isomer | energy |
|---|---|
| N[C@H]1CC=C(O)[C@H](N)O1 | 0.0 |
| NC1CCC(=O)CNO1 | 28.5 ± 0.6 |
| NC1CC=C(O)CNO1 | 40.7 ± 0.6 |
| N/C=C\C=C(\O)CNO | 49.4 ± 0.6 |
| N=CC/C=C(/O)CNO | 53.2 ± 0.6 |
| C=CC(O)CNOC=N | 54.9 ± 0.6 |

| isomer | energy |
|---|---|
| CC[SiH](O)C(=S)SN | 0.0 |
| CC[SiH](O)/[S+]=C/S[NH-] | 17.4 ± 0.6 |
| CC/[Si](O)=C(\S)SN | 25.9 ± 0.6 |
| CC[SiH](O)C([S-])=[SH]#[NH+] | 49.4 ± 0.6 |

| isomer | energy |
|---|---|
| CC1(C)CC=NC1 | 0.0 |
| CC1(C)C=CC1N | 26.6 ± 0.5 |
| CC1(C)[C]NCC1 | 32.7 ± 0.5 |
| CC1(C)C[C@H]2N[C@H]21 | 35.2 ± 0.5 |
| CC(C)(C)C1C=N1 | 36.8 ± 0.5 |

| isomer | energy |
|---|---|
| [C-]#[N+]CC#CC#CCl | 0.0 |
| ClC#CC#CC1=NC1 | 14.4 ± 0.6 |
| ClC#CC=C=C1C=N1 | 29.1 ± 0.6 |
| ClC1=C=C=C=C2CN12 | 60.6 ± 0.6 |

| isomer | energy |
|---|---|
| C#CC(=S)CNC=O | 0.0 |
| C#CC(=O)CNC=S | 0.7 ± 0.6 |
| C#C[C@]12CN[C@H](O1)S2 | 33.1 ± 0.6 |

| isomer | energy |
|---|---|
| C[C@]1([C@H](F)S)NCCN=NO1 | 0.0 |
| C/C(=N\CCNN=O)C(F)S | 0.3 ± 0.8 |
| C=NNO[C@](C)(N=C)[C@H](F)S | 24.1 ± 0.8 |

| isomer | energy |
|---|---|
| C/C(Cl)=C1\COC(C)C1 | 0.0 |
| C=C/C=C(/CO)C(C)Cl | 13.3 ± 0.6 |
| C/C=C\C(CO)=C(\C)Cl | 14.2 ± 0.6 |
| C=C(Cl)/C(=C/CC)CO | 15.2 ± 0.6 |
| CCC1OC/C1=C(\C)Cl | 21.2 ± 0.6 |
| C/C=C\[C@]1([C@@H](C)Cl)CO1 | 23.9 ± 0.6 |

| isomer | energy |
|---|---|
| CNSC(=O)O | 0.0 |
| CNOC(=O)S | 34.1 ± 0.4 |
| CNOC(O)=S | 39.6 ± 0.4 |

| isomer | energy |
|---|---|
| CC(=N)C(=N)C(=O)O | 0.0 |
| CC(=N)C1NOC1=O | 41.2 ± 0.6 |
| CC(=N)/C(C=O)=N\O | 47.6 ± 0.6 |
| CC(=N)C(=C=O)NO | 57.2 ± 0.6 |
| CC1=C(NO)C(=O)N1 | 63.5 ± 0.6 |

| isomer | energy |
|---|---|
| C#CC#CNC#CC | 0.0 |
| C#CC1=C=[NH+][C-]=C1C | 24.8 ± 2.1 |
| C#C/C=[C-]/[NH+]=C=C=C | 36.4 ± 0.6 |
| CC1=C=[NH+][C-]=C=C=C1 | 39.7 ± 0.6 |